Calculated relative energies of isomers, kJ/mol (electronic energies, gas phase; best shapes found)

C[C@@H]1C=C(N)C[C@H]1F  0
C[C@H](C=C=N)[C@@H](C)F  94 ± 2
C[C@H](C#CN)[C@@H](C)F  140 ± 2
C[C@@H]1/C(=C\N)[C@@]1(C)F  151 ± 2

---

CS[C@@H]1OC(C)(C)[C@](C)(N)S1  0
CSC(OC(C)C)SC(C)=N  58 ± 3
C=C(C)[C@](C)(N)S[C@@H](O)SC  71 ± 3

---

C/C=C/CCOP(=O)(O)O  0
C=C(C)CCOP(=O)(O)O  1 ± 3
CC/C=C/COP(=O)(O)O  6 ± 3
O=P(O)(O)OCCC1CC1  31 ± 3
OP12(O)CCC(CCO1)O2  72 ± 3
O[PH]1(O)OCCC2(CC2)O1  207 ± 3

---

CC/C(O)=C\C(C)=O  0
C=C(O)C(C)C(C)=O  12 ± 1
C=C(O)/C=C(/C)OC  99 ± 1
COC1(C)C=C(O)C1  146 ± 1